Calculated reactions (gas phase, no zero-point energy; closed-shell steps only; from a machine-learned potential)

reaction, barrier (kcal/mol)
C=C1CC=C1COC>>C=C=C(C=C)COC  40.6 ± 0.3
C=C1CC=C1COC>>C=C1CCC1=C.C=O  49.6 ± 0.3
C=C1CC=C1COC>>CC12CC=C1COC2  65.1 ± 2.0
C=C1CC=C1COC>>COCC1=CC=C1C  86.8 ± 0.3
C=C1CC=C1COC>>C#CC/C=C/COC  111.9 ± 0.5
COC1=CCCC1SC>>C=S.COC1=CCCC1  45.5 ± 0.6
OCC1C[C+]1c1ccccc1>>[OH2+]CC1C=C1c1ccccc1  22.7 ± 0.5
Clc1ccc(C2C=CCC2)cc1>>C1=CCC=C1.Clc1ccccc1  68.0 ± 0.9
CC(=C=O)OC(O)O>>CC(=O)C=O.O=CO  33.3 ± 0.5
CC(=C=O)OC(O)O>>CC(O)=C=O.O=CO  42.5 ± 0.3
CC(=C=O)OC(O)O>>CC1=C(O)OC(O)O1  44.5 ± 0.3
CC(=C=O)OC(O)O>>CC(=C=O)OC=O.O  44.5 ± 0.3
C[C@@H]1CPO[C@]1(C)N>>CC(=N)C(C)CPO  42.5 ± 0.6
C[C@@H]1CPO[C@]1(C)N>>C[C@H](C=P)[C@@](C)(N)O  77.9 ± 0.6
C[C@@H]1CPO[C@]1(C)N>>CCCPOC(C)=N  98.0 ± 0.6
C[C@@H]1CPO[C@]1(C)N>>C[C@H]1OPC[C@@]1(C)N  115.1 ± 0.6